[1,4] hydrogen shift, calculated barrier and reaction energy (gas phase, electronic energies; closed-shell steps only; from a machine-learned potential, ±3 kJ/mol)

barrier, reaction energy in kJ/mol
CC(C)C#COC(=N)PS | CC(C)C#COC(N)=[PH]=S | 50 | 28
C[C@@H]1C=N[C@H](C)N(O)C1=O | C[C@@H]1C=N[C@H](C)[N+]([O-])=C1O | 53 | 41
NC1=C(N)CCC1 | N=C1CCC[C-]1[NH3+] | 163 | 161
CCC(S)CSC | CCC([S-])C[SH+]C | 194 | 190
CC(N)C(=N)N1CO1 | CC(N)[C-](N)[N+]1=CO1 | 248 | 219
C[C@@H]1C=N[C@H](C)N(O)C1=O | C[C-]1N=CC(C)C(O)=[N+]1O | 363 | 194